Computed reactions and their energies (electronic energies, gas phase; products apart; ±0.6 kcal/mol)

product, reaction energy (kcal/mol)

ON1CCC2=CSN21
ON1CCC(C=S)=N1	-35.1
O=NCCC1=CSN1	-7.7

* * *

CCC=C=C(P)CN(C)CC
CC/C=C/C(=P)CN(C)CC	-12.8
C=C(P)/C=C\CC.C=NCC	+6.2
C=C(P)/C=C/CC.C=NCC	+2.2
CCCC1=C(CN(C)CC)P1	-0.7
C#CC(P)CN(C)CC.C=C	+32.3

* * *

CS/C(CN)=C(/C)S
CS/C(C[NH3+])=C(/C)[S-]	+30.7
C=C(SC)C(C)=S.N	+11.9
CSC(CN)C(C)=S	-0.2
C.CC(=S)C(=S)CN	+14.0
CS/C(C)=C(\S)CN	+1.5
CS[C@@]1([C@H](C)S)CN1	+12.3
C.CSC(=C=S)CN	+21.3